Lowest calculated barriers found (gas phase, no zero-point energy; relative to the pair in contact; products in contact)

**C#CCc1ccco1.C=[O+]C**
  C#CCc1ccc[o+]1C.C=O   barrier 2.28 ± 0.02 eV; energy change 0.55 ± 0.02 eV


**C[Si](C)(C)c1ccco1.[N-]=[N+]=[N-]**
  C[Si](C)(C)C1=C[C@@H]2[N-]N=N[C@@H]2O1   barrier 1.61 ± 0.04 eV; energy change 0.56 ± 0.04 eV
  C[Si](C)(C)[C@@]12[N-]N=N[C@@H]1C=CO2   barrier 1.62 ± 0.04 eV; energy change 0.61 ± 0.04 eV
  C[Si](C)(C)C1=C[C@@H]2N=N[N-][C@@H]2O1   barrier 1.62 ± 0.04 eV; energy change 0.56 ± 0.04 eV
  C[Si](C)(C)C(=O)/C=C\C=N/N=[N-]   barrier 2.16 ± 0.04 eV; energy change 0.73 ± 0.04 eV


**C[C+](C)C.O=CF**
  CC(C)C/[O+]=C\F   barrier 0.89 ± 0.02 eV; energy change 0.42 ± 0.02 eV
  CC(C)=[O+]C(C)F   barrier 2.36 ± 0.02 eV; energy change -0.47 ± 0.02 eV